Calculated reaction energies (gas phase, electronic energies; reactants and products apart; closed-shell steps only; from a machine-learned potential)

CN(CO)OC(N)O

| product | reaction energy (kcal/mol) |
|---|---|
| CN(CO)OC=O.N | 3.7 ± 0.6 |
| C=O.CNOC(N)O | 21.4 ± 0.6 |
| CN(O)CO.N=CO | 13.3 ± 0.6 |

NCC(=O)S.OC1=C(F)C1O

| product | reaction energy (kcal/mol) |
|---|---|
| NC[C@](O)(S)O[C@H]1C(O)=C1F | -8.6 ± 0.8 |

CC[SiH2]CN

| product | reaction energy (kcal/mol) |
|---|---|
| CC[SiH-]C[NH3+] | 53.3 ± 0.3 |
| CC[SiH](C)N | -35.9 ± 0.3 |
| CC[SiH]1CN1.[H][H] | 32.2 ± 0.4 |
| C1N[SiH2]1.CC | 28.1 ± 0.3 |
| CC/[SiH]=C\N.[H][H] | 52.7 ± 0.4 |
| NC[SiH]1CC1.[H][H] | 45.0 ± 0.4 |